Loss of hydrogen cyanide: 5 computed examples (gas phase, no zero-point energy; closed-shell steps only; ±0.7 kcal/mol)

barrier in kcal/mol
CO[SiH2]C(C)(C)C(=O)OC=N>>C#N.CO[SiH2]C(C)(C)C(=O)O  26.4
N=CN/C(=C/S)ON>>C#N.N=C(CS)ON  38.1
C=NN(CC=O)/C(=C/S)SO>>C#N.O=CC/N=C(/CS)SO  38.8
C=NN(C=S)CC=O>>C#N.O=CC/N=C/S  42.6
CCCC(C=N)(SC)SC>>C#N.CCC[C-](SC)[SH+]C  70.9